Calculated reactions (gas phase, electronic energies; relative to the pair in contact; products in contact; machine-learned potential, ±0.7 kcal/mol)

CN(C)/C=[CH:1]/[Br:2].[O-][N+]([O-])=[CH2:3]>>CN(C)/C=[CH:1]/[CH2:3][N+](=O)[O-].[Br-:2]
broken C1–Br2; formed C1–C3
ΔE = -44.7 kcal/mol, activation energy 21.4 kcal/mol

CN(C)/C=[CH:1]/Br.[O-][N+]([O-])=[CH2:2]>>CN(C)/C=[C-:1]/Br.O=[N+]([O-])[CH3:2]
broken C1–H3; formed H3–C2
ΔE = 19.4 kcal/mol, activation energy 23.4 kcal/mol

C=[N+]([O-])[O-:3].CN(C)/C=[CH:1]/[Br:2]>>C=[N+]([O-])[O:3]/[CH:1]=C/N(C)C.[Br-:2]
broken C1–Br2; formed C1–O3
ΔE = -19.9 kcal/mol, activation energy 39.1 kcal/mol

C=[N+]([O-])[O-:4].CN(C)/[CH:2]=[CH:1]/[Br:3]>>C=[N+]([O-])[OH:4].CN(C)[C:2]#[CH:1].[Br-:3]
broken C1–Br3, C2–H5; formed H5–O4
ΔE = -1.4 kcal/mol, activation energy 42.1 kcal/mol

C=[N+:2]([O-])[O-:3].C[N:1](C)/C=C/Br>>C=[N:2][O-].C[N+:1](C)(/C=C/Br)[O-:3]
broken N2–O3; formed N1–O3
ΔE = 42.6 kcal/mol, activation energy 81.3 kcal/mol

CC(C)C#[CH:1].[O-][N+]([O-])=[CH2:2]>>CC(C)C#[C-:1].O=[N+]([O-])[CH3:2]
broken C1–H3; formed H3–C2
ΔE = 14.7 kcal/mol, activation energy 19.0 kcal/mol

C=[N+]([O-])[O-:2].O/C=C/[SH:1]>>C=[N+]([O-])[OH:2].O/C=C/[S-:1]
broken S1–H3; formed H3–O2
ΔE = -1.0 kcal/mol, activation energy 1.1 kcal/mol